Calculated reaction path (gas phase, electronic energies; ±0.7 kcal/mol)

OB1S[C@@]2(Br)CCC[C@@H]12 → OB(Br)C1CCCC1=S

Reactant (Å):
O 0.34 3.19 0.03
B -0.26 1.99 0.14
S -1.93 1.53 -0.40
C -1.20 -0.04 0.22
Br -2.25 -0.83 1.67
C -0.85 -1.11 -0.81
C 0.52 -1.59 -0.35
C 1.24 -0.28 0.01
C 0.15 0.56 0.69
H 1.23 3.20 0.39
H -0.77 -0.63 -1.79
H -1.61 -1.89 -0.87
H 1.04 -2.17 -1.11
H 0.42 -2.21 0.54
H 2.11 -0.44 0.65
H 1.60 0.20 -0.91
H 0.24 0.52 1.78

Transition state (Å), 40.5 kcal/mol above it:
O -0.17 3.09 1.02
B -0.44 1.83 0.65
S -1.49 1.37 -0.95
C -0.97 -0.04 -0.17
Br -2.23 0.71 2.04
C -0.84 -1.42 -0.70
C 0.72 -1.48 -0.85
C 1.29 -0.11 -0.37
C 0.23 0.39 0.63
H 0.40 3.16 1.79
H -1.38 -1.57 -1.63
H -1.20 -2.13 0.04
H 1.00 -1.70 -1.87
H 1.10 -2.28 -0.21
H 2.27 -0.22 0.08
H 1.38 0.57 -1.22
H 0.34 -0.14 1.58

Product (Å), at -7.8 kcal/mol:
O 0.16 2.54 0.46
B -0.37 1.57 1.22
S -2.69 0.34 -0.60
C -1.16 -0.18 -0.44
Br -1.24 2.05 2.89
C -0.39 -0.98 -1.46
C 0.83 -1.51 -0.71
C 1.14 -0.37 0.27
C -0.25 0.08 0.75
H 0.02 3.43 0.80
H -0.07 -0.28 -2.24
H -1.01 -1.73 -1.94
H 1.67 -1.75 -1.36
H 0.56 -2.41 -0.15
H 1.79 -0.67 1.09
H 1.62 0.45 -0.26
H -0.60 -0.59 1.54

Bond lengths, start to saddle to product (Å; atoms in order): B2-S3 1.81, 1.97, 3.19; C4-Br5 1.96, 2.66, 4.00; B2-Br5 3.77, 2.53, 1.93


CC1CN1C(S)=C=O → C=C(C)/N=C(/S)C=O

Reactant (Å):
C -2.13 -0.20 -0.67
C -0.75 -0.47 -0.13
C -0.38 -0.13 1.26
N 0.09 0.70 0.13
C 1.47 0.57 -0.19
S 2.66 1.63 0.53
C 1.92 -0.25 -1.12
O 2.32 -0.95 -1.97
H -2.77 -1.06 -0.50
H -2.09 -0.01 -1.75
H -2.56 0.67 -0.18
H -0.24 -1.34 -0.55
H 0.37 -0.75 1.74
H -1.10 0.35 1.90
H 2.88 0.94 1.66

Transition state (Å), 34.6 kcal/mol above it:
C -2.04 0.18 -0.67
C -0.72 -0.29 -0.10
C -0.83 -0.91 1.23
N 0.15 0.86 0.16
C 1.41 0.67 -0.06
S 2.54 2.01 0.03
C 1.92 -0.53 -0.67
O 2.62 -1.45 -0.48
H -2.71 -0.67 -0.82
H -1.88 0.68 -1.63
H -2.50 0.89 0.01
H -0.21 -0.97 -0.82
H 0.05 -1.32 1.70
H -1.70 -0.73 1.84
H 3.59 1.27 0.42

Product (Å), at -26.1 kcal/mol:
C -2.10 0.34 -0.59
C -0.96 0.06 0.33
C -0.94 -0.93 1.23
N 0.07 1.02 0.27
C 1.28 0.68 0.03
S 2.54 1.89 0.17
C 1.68 -0.68 -0.47
O 2.83 -1.03 -0.58
H -2.92 -0.35 -0.42
H -1.78 0.26 -1.63
H -2.45 1.37 -0.45
H 0.85 -1.32 -0.77
H -0.12 -1.05 1.91
H -1.79 -1.60 1.32
H 3.51 1.03 -0.19

Changing bonds at start, saddle and product (Å; atoms numbered as listed): C2-H12 1.09, 1.11, 2.53; C3-N4 1.48, 2.29, 2.40; C7-H12 2.49, 2.18, 1.10


CN1OC2=CC1(C)NC2 → CN1[C@H]2C(=O)CN[C@]21C ([1,3] shift of a group)

Reactant (Å):
C -0.49 0.65 -1.92
N -1.03 0.34 -0.61
O -1.26 -1.12 -0.67
C -0.91 -1.57 0.59
C -0.84 -0.49 1.49
C -0.08 0.38 0.51
C 0.34 1.79 0.84
N 1.09 -0.54 0.38
C 0.57 -1.96 0.51
H 0.39 0.06 -2.18
H -0.24 1.71 -1.93
H -1.27 0.48 -2.66
H -0.43 -0.65 2.48
H 0.85 1.80 1.80
H 1.02 2.18 0.08
H -0.54 2.43 0.88
H 1.68 -0.36 -0.42
H 0.94 -2.42 1.42
H 0.80 -2.57 -0.35

Transition state (Å), 8.1 kcal/mol above it:
C -0.41 0.53 -1.95
N -1.02 0.54 -0.65
O -1.42 -1.29 -0.61
C -0.89 -1.56 0.53
C -0.88 -0.47 1.46
C -0.11 0.42 0.49
C 0.27 1.82 0.94
N 1.07 -0.46 0.35
C 0.61 -1.88 0.46
H 0.36 -0.23 -2.10
H 0.03 1.52 -2.11
H -1.19 0.39 -2.70
H -0.48 -0.58 2.46
H 0.79 1.76 1.89
H 0.93 2.28 0.21
H -0.63 2.43 1.05
H 1.66 -0.25 -0.44
H 1.01 -2.35 1.36
H 0.85 -2.47 -0.42

Product (Å), at -99.0 kcal/mol:
C -0.56 0.58 -1.80
N -0.74 0.91 -0.39
O -1.65 -2.43 0.16
C -0.83 -1.54 0.19
C -1.08 -0.13 0.60
C 0.25 0.54 0.62
C 0.66 1.61 1.58
N 1.26 -0.44 0.30
C 0.65 -1.69 -0.12
H 0.28 -0.08 -2.00
H -0.38 1.51 -2.34
H -1.47 0.12 -2.18
H -1.90 0.09 1.26
H 1.00 1.16 2.51
H 1.48 2.19 1.16
H -0.17 2.28 1.77
H 1.94 -0.08 -0.36
H 1.04 -2.54 0.45
H 0.77 -1.92 -1.18

Bond lengths, start to saddle to product (Å; atoms in order): N2-O3 1.48, 1.87, 3.51; N2-C5 2.27, 2.34, 1.47